[3+1] cycloaddition, calculated barrier and reaction energy (gas phase, no zero-point energy; relative to separate molecules)

(barrier, reaction energy; kcal/mol)
CP(C)C.O=[N+]([O-])OCF>>CP1(C)(C)ON(OCF)O1  15.9 ± 0.7  -23.1 ± 0.7
CC(=O)OCO[N+](=O)[O-].CP(C)C>>CC(=O)OCON1OP(C)(C)(C)O1  19.1 ± 0.9  -22.7 ± 0.9
CP(C)C.O=[N+]([O-])OCCCO>>CP1(C)(C)ON(OCCCO)O1  19.8 ± 0.8  -20.8 ± 0.8
C=P.CO[N+](=O)[O-]>>C=[PH]1ON(OC)O1  25.6 ± 0.5  -15.3 ± 0.5
CO[N+](=O)[O-].P>>CON1O[PH3]O1  30.9 ± 0.4  -3.4 ± 0.4